Isomers, calculated energies in kcal/mol (gas phase, no zero-point energy; best shapes found)

| isomer | energy |
|---|---|
| C[C@@]1(N)N=CCS[C@H]1Br | 0.0 |
| CC(=N)C(Br)SCC=N | 13.0 ± 0.7 |
| C=CNC(C)(N)C(=S)Br | 18.4 ± 0.6 |
| C[C@@]1(N)N[C]CS[C@H]1Br | 32.5 ± 0.6 |

| isomer | energy |
|---|---|
| CC1=CC=C2C1=CCC2O | 0.0 |
| C=C1C=C[C@@H]2C1=CC[C@@H]2O | 4.3 ± 0.4 |
| C=C1C=CC(C=O)/C1=C\C | 4.9 ± 0.4 |
| C=C1C=CC/C1=C\CC=O | 7.0 ± 0.4 |
| C=C[C@@H]1C(=C)C=C[C@H]1C=O | 11.3 ± 0.4 |

| isomer | energy |
|---|---|
| C[C@@H]1C[C@H]1/C=C\C(O)=[OH+] | 0.0 |
| CC[CH+]/C=C/CC(=O)O | 2.7 ± 0.4 |
| C[C@@H]1C[C@H]1[CH+]CC(=O)O | 4.3 ± 0.4 |
| [CH2+][C@@H]1[C@@H](C)[C@H]1CC(=O)O | 9.8 ± 0.4 |

| isomer | energy |
|---|---|
| C=C1CCC[C@@H](O)[C@]1(C)F | 0.0 |
| C/C(F)=C(\C)CC/C=C\O | 21.0 ± 0.7 |
| C=C[C@@H](O)[C@](C)(F)C(=C)C | 23.7 ± 0.7 |

| isomer | energy |
|---|---|
| CC(C#CF)C(=O)/N=C\N | 0.0 |
| C[C@@H]1C2=C(F)NC=N[C@@]21O | 5.3 ± 0.7 |
| CC(C#CF)/C(O)=N/C=N | 7.6 ± 0.7 |
| C[C@@H]1/C(=C\F)[C@]1(O)N=C=N | 11.5 ± 0.7 |

| isomer | energy |
|---|---|
| C[C@@]12S[C@@H](N)[C@@H](O)[C@@H]1[C@H]2Cl | 0.0 |
| C[C@@]1(S)[C@H]([C@H](O)C=N)[C@H]1Cl | 16.6 ± 0.7 |
| CC12[SH+]C(N)C(O)C1[C-]2Cl | 77.1 ± 0.7 |

| isomer | energy |
|---|---|
| C=C(O)C=N | 0.0 |
| OC1=CNC1 | 29.9 ± 0.3 |
| C1N[C@@H]2O[C@H]12 | 38.8 ± 0.4 |
| OC1C=[NH+][CH-]1 | 66.0 ± 0.3 |

| isomer | energy |
|---|---|
| CN([SiH2]CO)c1cocn1 | 0.0 |
| CN1[SiH2]COC12COC=N2 | 0.9 ± 0.7 |
| CN1C/C(=N\C=O)OC[SiH2]1 | 6.0 ± 0.7 |
| CN[SiH2]COc1cocn1 | 8.1 ± 0.7 |
| CN([SiH2]C=O)C1=NCOC1 | 9.1 ± 0.7 |
| CN1[SiH2]COC2N=C1CO2 | 16.6 ± 0.7 |
| C=N[SiH2]COC1=NCOC1 | 19.4 ± 0.7 |

| isomer | energy |
|---|---|
| CC(C)c1cnc[nH]1 | 0.0 |
| CC(C)C1=NCN=C1 | 13.7 ± 0.6 |
| CC(C)C1C=NC=N1 | 16.9 ± 0.6 |
| CC(C)=C1C=NCN1 | 21.7 ± 0.6 |
| C[C@@H]1C[C@@]12C=NCN2 | 36.2 ± 0.6 |

| isomer | energy |
|---|---|
| N#C/C=C\NS | 0.0 |
| N#CC(N)C=S | 0.7 ± 0.4 |
| N#C[C@@H]1N[C@@H]1S | 11.0 ± 0.4 |
| N=C=CNC=S | 14.8 ± 0.4 |